Calculated reaction energies (gas phase, electronic energies; reactants and products apart; closed-shell steps only; from a machine-learned potential, ±3 kJ/mol)

Reactant: O=C(F)O[C@H]1O[C@H]1CS
Product: O=CC(CS)OC(=O)F
Reaction energy: -70 kJ/mol

Reactant: O=C(F)O[C@H]1O[C@H]1CS
Product: O=C(F)O[C@@H](O)[C@@H]1CS1
Reaction energy: -83 kJ/mol

Reactant: O=C(F)O[C@H]1O[C@H]1CS
Product: O=C(F)OC(O)/C=C/S
Reaction energy: -66 kJ/mol

Reactant: O=C(F)O[C@H]1O[C@H]1CS
Product: O=C(F)OC(O)/C=C\S
Reaction energy: -58 kJ/mol

Reactant: O=C(F)O[C@H]1O[C@H]1CS
Product: O=C(F)O/C=[O+]\[CH-]CS
Reaction energy: 199 kJ/mol


Reactant: C[C@H](N)C[C@H](C)N
Product: C/C=C/C(C)N.N
Reaction energy: 64 kJ/mol

Reactant: C[C@H](N)C[C@H](C)N
Product: C=CCC(C)N.N
Reaction energy: 74 kJ/mol

Reactant: C[C@H](N)C[C@H](C)N
Product: C.CC(N)CC=N
Reaction energy: 68 kJ/mol

Reactant: C[C@H](N)C[C@H](C)N
Product: CC(=N)CC(C)N.[H][H]
Reaction energy: 115 kJ/mol

Reactant: C[C@H](N)C[C@H](C)N
Product: C=CN.CC(C)N
Reaction energy: 88 kJ/mol


Reactant: CC(O)C(=O)S.N=CCC=C=O
Product: CC(O)C(=S)OC(=O)CCC=N
Reaction energy: -94 kJ/mol

Reactant: CC(O)C(=O)S.N=CCC=C=O
Product: CC(O)C(O)=S.N=CCC=C=O
Reaction energy: 7 kJ/mol

Reactant: CC(O)C(=O)S.N=CCC=C=O
Product: C[C@H](O)[C@@](O)(S)N/C=C/C=C=O
Reaction energy: -25 kJ/mol


Reactant: CSC1(C)CSC(Cl)=C1C
Product: C=S.CC1=C(C)C(Cl)SC1
Reaction energy: 109 kJ/mol

Reactant: CSC1(C)CSC(Cl)=C1C
Product: CSC/C(C)=C(/C)C(=S)Cl
Reaction energy: 72 kJ/mol

Reactant: CSC1(C)CSC(Cl)=C1C
Product: CS[C@]1(C)C=[S+][C-](Cl)[C@@H]1C
Reaction energy: 174 kJ/mol


Reactant: C/C(O)=C(/C)CC#N
Product: C/C([O-])=C(/C)CC#[NH+]
Reaction energy: 231 kJ/mol

Reactant: C/C(O)=C(/C)CC#N
Product: C#N.C=C(C)C(=C)O
Reaction energy: 113 kJ/mol

Reactant: C/C(O)=C(/C)CC#N
Product: C=C(O)C1(C)CC1=N
Reaction energy: 157 kJ/mol

Reactant: C/C(O)=C(/C)CC#N
Product: C.CC(=C=O)CC#N
Reaction energy: 74 kJ/mol


Reactant: C/C=C1\N=CCC(F)=C1C
Product: C/C=C1\N=C[C@H]2[C@@H](F)[C@@]12C
Reaction energy: 73 kJ/mol

Reactant: C/C=C1\N=CCC(F)=C1C
Product: C[C@H]1C2=N[C@@H]3C[C@]3(F)[C@]21C
Reaction energy: 293 kJ/mol

Reactant: C/C=C1\N=CCC(F)=C1C
Product: CC1=C(F)C[C@H]2N=C1[C@@H]2C
Reaction energy: 272 kJ/mol